Calculated relative energies of isomers, kJ/mol (gas phase, electronic energies; best shapes found)

C[C@@H]1N[C@H](C)[C@@H](C)[C@]1(C)N < C/C=N/[C@@H](C)[C@@](C)(N)CC < C/C=N/[C@H](C)[C@@H](C)[C@H](C)N < CCN[C@H](C)[C@@H](C)C(C)=N < C[C-]1N[C@H](C)[C@@H](C)[C@]1(C)[NH3+]
0, 42 ± 3, 52 ± 3, 59 ± 3, 372 ± 3

C[C@@H]1CCN[C@H]([SiH3])C1 < C[C@@H]1CCN[C@H]1C[SiH3] < C[C@@H]1CCN[C@@H]([SiH3])C1 < CC(/C=C\[SiH3])CCN
0, 5 ± 2, 8 ± 2, 60 ± 2

CCCC1=C(O)CC(O)C1 < CCCC(/C=C/O)=C(/C)O < CCCC(/C=C/O)=C(\C)O < C=C(O)/C(=C\CO)CCC
0, 52 ± 2, 53 ± 2, 78 ± 2

C=N[C@@](C)(NO)[C@](C)(F)CO < CN1OC[C@@](C)(F)[C@]1(C)NO < C/C(=N/O)N(C)OCC(C)F < CN1OC[C@@](C)(F)[C@]1(C)[NH2+][O-]
0, 97 ± 3, 111 ± 3, 169 ± 3

BrC1COC=N1 < BrC1N=CCO1 < [C-]#[N+]C(Br)OC
0, 24 ± 2, 132 ± 2

COC/C=C/CP(C)(C)=O < COC/C=C/C=P(C)(C)O < COCC1OP2(C)(C)CC12 < CO[CH-]/C=C/C[P+](C)(C)O
0, 133 ± 3, 245 ± 3, 257 ± 3

CC=C=C=NC=C=S < S=C=CN=C=C1CC1 < CCC#CN=C=C=S < CCC1=C=NC#CS1 < CCC1=C=NC1=C=S
0, 32 ± 9, 55 ± 9, 204 ± 9, 260 ± 9

N=C(COCBr)C(N)=O < C=C(N)C(N)(Br)OC=O < N/C(Br)=C(\N)COC=O < N=C1COCOC1(N)Br < N=C(Br)C1(N)COCO1
0, 23 ± 3, 24 ± 3, 52 ± 3, 68 ± 3

C/C=C1/NC(CCl)NS1 < CC/C(=N\C=C/Cl)SN < C[C@@H]1C(SN)=N[C@H]1CCl < C/C=C(/N=C/CCl)SN < CC=C=NC(CCl)[NH2+][S-]
0, 27 ± 3, 39 ± 3, 48 ± 3, 148 ± 3

C=CC(=N)N(C)C=O < C=CC1=NOCN1C < CN1CCC=C1N=O < C=C/C(N=O)=N/CC < C=NCON=C=CC < C=C=C1NOCN1C < C=CC1[N-]OC=[N+]1C < C=C[C-]1NOC=[N+]1C < C=[N+]1CO[N-]/C1=C/C
0, 188 ± 2, 237 ± 2, 280 ± 9, 313 ± 2, 329 ± 2, 354 ± 2, 378 ± 2, 402 ± 9